Easiest reactions found, calculated (electronic energies, gas phase; products apart; closed-shell steps only; from a machine-learned potential, ±0.6 kcal/mol)

reaction, barrier, reaction energy (kcal/mol)
CCCC(F)CC=N>>CCC/C=C/C=N.F  59  12
CCCC(F)CC=N>>CC/C=C\CC=N.F  62  16
CCCC(F)CC=N>>CCCC(F)/C=C\N  67  2
CCCC(F)CC=N>>C=CN.CC/C=C/F  68  29
CCCC(F)CC=N>>C#N.CCCC(C)F  103  7